Easiest reactions found, calculated (gas phase, no zero-point energy; products apart; closed-shell steps only; ±3 kJ/mol)

From CCC(C)C(N)(N)CCO

| product | barrier (kJ/mol) | reaction energy (kJ/mol) |
|---|---|---|
| CCC(C)C(=N)CCO.N | 245 | +41 |
| CCC(C)/C(N)=C\CO.N | 315 | +57 |
| CC[C-](C)C(N)([NH3+])CCO | 316 | +292 |
| CCC(C)C(=N)N.CCO | 350 | +24 |
| C=O.CCC(C)C(C)(N)N | 397 | +80 |